Calculated reactions, lowest barriers found (gas phase, no zero-point energy; relative to separate molecules; products apart, ions in contact; closed-shell steps only)

reaction, reaction energy, barrier (kcal/mol)
C/C(F)=C/N=N/C(C)S>>C/C(F)=C/NN1SC1C  15.1 ± 0.6  33.6 ± 2.1
C/C(F)=C/N=N/C(C)S>>C[C@H](S)N1N=C[C@@]1(C)F  10.2 ± 0.6  46.6 ± 0.6
C/C(F)=C/N=N/C(C)S>>C/C(F)=C/N/N=C(/C)S  -6.4 ± 0.6  64.4 ± 0.7
C/C(F)=C/N=N/C(C)S>>CC(F)=C=NNC(C)S  17.8 ± 0.6  64.9 ± 0.6
C=C1SNCSSC1O>>CC(=S)C(O)SSC=N  -5.9 ± 0.6  41.8 ± 0.7
C=C1SNCSSC1O>>C=NSC(=C)C(O)SS  15.5 ± 0.6  51.2 ± 0.8
C=C1SNCSSC1O>>C=C(C=O)SNCSS  11.7 ± 0.6  53.2 ± 0.6
C=C1SNCSSC1O>>C=C(SNCS)C(O)=S  7.4 ± 0.6  70.7 ± 2.1
C=C1SNCSSC1O>>C=C(SNC=S)C(O)S  9.7 ± 0.6  72.9 ± 2.1
C=C1SNCSSC1O>>C[C@]12SN1CSS[C@H]2O  6.4 ± 0.7  76.7 ± 0.7
C1=CC1C1=CSC1>>C=C(C=S)C1C=C1  -3.4 ± 0.5  28.9 ± 0.5
C1=CC1C1=CSC1>>S=C[C@]12C[C@@H]3[C@H]1[C@@H]32  6.3 ± 0.5  55.4 ± 2.2
C1=CC1C1=CSC1>>CC(C=S)=C1C=C1  -8.3 ± 0.6  77.7 ± 0.6
CS/C(=C/CCl)CS>>C=CC1(SC)CS1.Cl  15.9 ± 0.6  32.6 ± 0.6
CS/C(=C/CCl)CS>>C=C/C(=C\S)SC.Cl  14.6 ± 0.6  38.4 ± 0.6
CS/C(=C/CCl)CS>>CSC1(CCCl)CS1  -2.8 ± 0.6  44.8 ± 0.6
CS/C(=C/CCl)CS>>C=C(/C=C/Cl)SC.S  19.6 ± 0.6  57.8 ± 0.6
CS/C(=C/CCl)CS>>C=C(/C=C\Cl)SC.S  21.7 ± 0.6  59.3 ± 0.6
CS/C(=C/CCl)CS>>C[SH+]/C(=C/CCl)[CH-]S  62.1 ± 0.6  76.9 ± 0.6
CNC#C[C@]1(C)CO[C@H]1C>>C/C=C(\C)C#CNC.C=O  10.5 ± 0.7  62.9 ± 0.7
CNC#C[C@]1(C)CO[C@H]1C>>C=COCC(C)=C=CNC  -4.1 ± 0.7  65.2 ± 0.7
CNC#C[C@]1(C)CO[C@H]1C>>C=CC(C)(C#CNC)CO  -4.5 ± 0.7  65.2 ± 0.7
CNC#C[C@]1(C)CO[C@H]1C>>C=C(C)C#CNC.CC=O  2.7 ± 0.7  69.4 ± 2.1
CNC#C[C@]1(C)CO[C@H]1C>>CNC#CC[C@]1(C)O[C@H]1C  -1.4 ± 0.7  70.5 ± 0.7
CC12O[S+]1[C-]2CO.CNC1CNO1>>CC1O[S+]=C1CO.CNC1C[N-]O1  37.6 ± 2.2  41.5 ± 2.2
C=C1CP1CS.CC#CC(C)Cl>>CC(Cl)=C=C(C)C1(C)CP1CS  -35.8 ± 0.8  31.1 ± 0.8
C=C1CP1CS.CC#CC(C)Cl>>C=C=C(C[C@H]1CP1CS)[C@H](C)Cl  -34.2 ± 0.8  33.6 ± 0.8
C[Si](N)(N)P.O=CP12=NC1C2>>C[Si](N)(N)PC1CP(C=O)N1  -23.1 ± 0.8  38.5 ± 0.8